Calculated relative energies of isomers, kcal/mol (electronic energies, gas phase; best shapes found; from a machine-learned potential)

[C-]#[N+][SiH2]C < N#CC[SiH3] < C=C=N[SiH3] < N=C=C[SiH3] < N=C1C[SiH2]1
0.0, 10.2 ± 0.3, 22.3 ± 0.3, 31.3 ± 0.3, 51.7 ± 0.3

---

CNCO/N=C(\Cl)OC < CCNC(Cl)(N=O)OC < CCNO/N=C(\Cl)OC ≈ CC[NH+]([O-])/N=C(\Cl)OC
0.0, 2.4 ± 0.6, 23.9 ± 0.6, 23.9 ± 0.6

---

B/C(C#C)=C(\C)F < BC=C=C=C(C)F < BCC#CC(=C)F
0.0, 7.2 ± 0.5, 8.0 ± 0.5

---

CC1CCC(Cl)=C1S < CCC(=S)C1(Cl)CC1 < C/C(S)=C/C1(Cl)CC1 < C/C=C(\S)C1(Cl)CC1
0.0, 23.6 ± 0.6, 26.3 ± 0.6, 26.8 ± 0.6

---

C[C@H]1CN[C@@](C)(CF)O1 < C/C=C/NC(C)(O)CF < C/C(CF)=N\CC(C)O < C[C@H]1C[NH2+][C@@](C)([CH-]F)O1
0.0, 7.9 ± 0.6, 8.7 ± 0.6, 71.5 ± 0.7

---

C[C@H]1NC[C@](C)([C@@H](C)Cl)N1 < C/C=N/[C@](C)(CN)[C@@H](C)Cl < C=CN[C@](C)(CN)[C@@H](C)Cl
0.0, 8.6 ± 0.7, 14.8 ± 0.7